Loss of ethane, calculated barrier and reaction energy (electronic energies, gas phase; products apart, ions in contact; closed-shell steps only; ±0.6 kcal/mol)

(barrier, reaction energy; kcal/mol)
CC[C@@](C)(O)[C@@H](C)S>>CC.CC(=O)C(C)S  86.4  +9.7
CC[C@@H](O)P(C)[Si@H](F)CO>>CC.CP(C=O)[SiH](F)CO  93.6  +14.0
CC[C@@](C)(O)O[C@H](O)NC>>CC.CNC(O)OC(C)=O  88.7  -2.3
C#C[Si@@H](C)[C@@](C)(S)CC>>C#C[SiH](C)C(C)=S.CC  77.5  +20.3
CCC(O)(OC)/C(=C/Br)CS>>CC.COC(=O)/C(=C/Br)CS  83.4  -3.0
C=NC(C)(C)C(O)CC>>C=NC(C)(C)C=O.CC  91.1  +15.6
CCC(=O)CCN(C)N>>CC.CN1CCC(=O)N1  75.4  -2.8
CC/C=[NH+]/COC>>C#[N+]COC.CC  89.6  +44.8
CC[C@@](C)(N)[C@@H](CN)NN>>CC.CC(=N)C(CN)NN  104.0  +11.5
CCC(=N)/C(C)=N/C>>C/N=C(\C)C#N.CC  101.0  +12.5
CCO/C(C)=N\C(C)C>>CC.CC(=O)N=C(C)C  65.4  -2.0
CC/C=[NH+]/COC>>C1=[NH+]COC1.CC  77.8  +15.8